Isomers, calculated energies in eV (gas phase, electronic energies; best shapes found; ±0.03 eV)

C=C1C(=O)CBN1CC < C/C=[N+]1\BCC([O-])=C1C < C=C1C(=O)C[BH2-]/[N+]1=C\C < CC1CC2=[N+]1[BH2-]CC2=O
0.00, 1.34, 1.42, 1.74

CCC(Br)C(=N)F < CC/C(Br)=C(/N)F < CC/C(F)=C(/N)Br
0.00, 0.35, 0.54